Isomers by computed energy, kcal/mol (gas phase, no zero-point energy; best shapes found; from a machine-learned potential)

CC(=O)C(O)(F)C(C)=S < C=C(S)C(O)(F)C(C)=O < CC(=O)[C@@]1(F)O[C@]1(C)S
0.0, 3.5 ± 0.6, 18.8 ± 0.6

---

CCc1ccc(C)[nH]1 < CCC1=NC(C)C=C1 < C/C=C1\C=CC(C)N1 < C=CC1=CCC(C)N1 < C=C/C=C\C(=N)CC < CCC1=C[C@@H]2C[C@@H]2N1
0.0, 12.7 ± 0.6, 20.8 ± 0.6, 22.3 ± 0.6, 31.9 ± 0.6, 32.7 ± 0.6

---

CCC1=C/C(=N/N)CCC1 < CCC1=C[C-]([NH+]=N)CCC1 < CCC1=C=C(NN)CCC1 < CCCC(=C=C=NN)CC < C=CCC(=C=CNN)CC
0.0, 19.7 ± 0.7, 46.5 ± 0.7, 47.5 ± 0.7, 52.5 ± 0.7

---

C=CN[C@@H]1CSC(=O)[C@@H]1F < C=CN/C=C(\F)C(=O)SC < C=CN1C(=O)[C@H](F)[C@H]1CS < C=CNC1CSC(O)=C1F < C=C/N=C/CS/C(O)=C/F < C=CNC(CS)C(F)=C=O < C=C[N-][C@@H]1C[S+]=C(O)[C@@H]1F
0.0, 8.7 ± 0.7, 12.0 ± 0.7, 20.6 ± 0.7, 30.2 ± 0.7, 41.0 ± 0.7, 63.9 ± 2.1

---

O=C=N/C=C/Cl < [C-]#[N+]C(Cl)C=O < ClC1[CH-][N+]#CO1
0.0, 30.4 ± 0.5, 59.2 ± 0.4

---

O=C(F)C1=C(O)CC=N1 < O=C1CC=N/C1=C(/O)F < OC1=CC=N/C1=C(/O)F
0.0, 8.1 ± 0.6, 17.5 ± 0.6